Calculated start, saddle point and product (electronic energies, gas phase; from a machine-learned potential, ±0.7 kcal/mol)

C=CCC/C(=N\C)B(O)O → C=NC1(B(O)O)CCCC1

Start (Å)
C 0.01 1.11 -0.26
C -0.93 -0.04 0.03
N -1.42 -0.33 1.18
C -1.13 0.46 2.36
C 1.40 0.96 0.36
C 2.30 -0.07 -0.26
C 2.06 -0.77 -1.37
B -1.48 -1.00 -1.10
O -2.28 -2.04 -0.75
O -1.18 -0.76 -2.41
H 0.09 1.24 -1.33
H -0.44 2.03 0.13
H -0.72 1.46 2.15
H -0.41 -0.08 2.98
H -2.04 0.57 2.94
H 1.31 0.74 1.43
H 1.91 1.93 0.31
H 3.23 -0.24 0.27
H 1.16 -0.65 -1.95
H 2.79 -1.48 -1.73
H -2.38 -1.99 0.21
H -1.61 -1.39 -2.99

Saddle point (Å), 43 kcal/mol above the start
C -0.14 1.29 -0.30
C -0.59 -0.19 -0.22
N -1.03 -0.72 0.96
C -0.43 -0.17 2.06
C 1.28 1.45 0.31
C 1.75 0.04 0.54
C 1.14 -0.84 -0.38
B -1.36 -0.83 -1.44
O -2.19 -1.88 -1.22
O -1.15 -0.36 -2.70
H -0.13 1.58 -1.35
H -0.87 1.92 0.21
H -0.48 0.92 2.17
H 0.75 -0.28 1.78
H -0.66 -0.68 2.99
H 1.26 2.01 1.25
H 1.94 1.99 -0.37
H 2.57 -0.23 1.18
H 1.16 -0.55 -1.42
H 1.24 -1.91 -0.23
H -2.19 -2.03 -0.26
H -1.65 -0.85 -3.35

Product (Å), -14 kcal/mol from the start
C -0.10 1.23 -0.24
C -0.39 -0.28 -0.21
N -0.95 -0.82 1.04
C -1.04 -0.10 2.08
C 1.30 1.44 0.38
C 1.87 0.02 0.58
C 1.03 -0.86 -0.34
B -1.31 -0.82 -1.38
O -2.22 -1.81 -1.16
O -1.16 -0.31 -2.64
H -0.10 1.54 -1.29
H -0.88 1.81 0.25
H -0.72 0.94 2.13
H 1.75 -0.30 1.61
H -1.46 -0.54 2.98
H 1.25 1.98 1.32
H 1.93 2.02 -0.29
H 2.94 -0.04 0.35
H 1.36 -0.75 -1.38
H 1.07 -1.92 -0.09
H -2.18 -2.04 -0.22
H -1.74 -0.75 -3.27

Changing bonds at start, saddle and product (Å; atoms numbered as listed): C4–H14 1.09, 1.22, 2.83; C2–C7 3.38, 1.85, 1.55; C6–H14 4.22, 1.63, 1.09